Calculated relative energies of isomers, kJ/mol (gas phase, no zero-point energy; best shapes found; ±1.3 kJ/mol)

isomer,energy
CC(=O)CCCC=O,0
C[C@]12C[C@H]1C[C@H](O)O2,67
C[C@]1(O)C[C@H]1CC=O,85
C[C@]1(O)C[C@H]1/C=C/O,126